Addition: 10 computed examples (electronic energies, gas phase; relative to separate molecules; closed-shell steps only; from a machine-learned potential, ±0.8 kcal/mol)

(barrier, reaction energy; kcal/mol)
C=CO.O=C(F)CCF>>O=CCC(O)(F)CCF  23.7  -13.7
C=P.O=C(F)Cc1cccs1>>O=C(F)/C=C1/SC=CC1CP  25.8  -11.9
NCCC(=O)F.NN>>NCCC(O)(F)NN  28.0  -10.3
CS/C(C)=C\O.OCPS>>CS[C@H](C)[C@H](O)SPCO  40.0  -17.6
C#CCCC(=O)F.c1ccoc1>>O=C(F)CC=C=CC1C=COC1  42.9  -5.7
CN(C)CC(=O)F.O=CO>>CN(C)/C=C(\F)OC(O)O  45.9  24.9
C=COC.CS(=O)CC(=O)F>>[CH2-][S+](CC(=O)F)OC(C)OC  48.4  6.8
N#CCCC(=O)F.c1ccoc1>>O=C(F)CC=C=NC1CC=CO1  52.1  21.5
C#N.COc1ccc(CC(=O)F)cc1>>COC1=CC(C#N)C(CC(=O)F)=CC1  56.3  2.0
C/C=C/S[SiH3].C=C1[SiH2]C1C>>C=C1[SiH2][C@]1(C)[C@@H](CC)S[SiH3]  81.0  -25.5